Addition, calculated (gas phase, no zero-point energy; relative to separate molecules; closed-shell steps only; machine-learned potential, ±3 kJ/mol)

(barrier, reaction energy; kJ/mol)
C=CNSNC.C=CPC(C)Cl → CNSN[C@@H](C)C/C=P/[C@H](C)Cl: 128, -92
CC(Cl)=C(N)N.S=C1OSS1 → C[C@@](Cl)(S[C@H]1OSS1)C(=N)N: 135, -19
C=COC.CC(=O)OC(=O)CF → COC(C)O/C(=C/F)OC(C)=O: 137, -3
CC#CCF.CCO → CCO/C(C)=C/CF: 187, -144
NC(=O)CF.O=CO → N/C(=C\F)OC(O)O: 191, 114
C=CC(=C)C.FC[SiH3] → C/C=C(\C)C[SiH2]CF: 210, -127
CNCC#CF.N=CC1(O)CO1 → CNC/C=C(\F)OC1(C=N)CO1: 215, -182
CC#CCF.NO → C/C=C(\CF)ON: 218, -121
NC(=O)CF.c1c[nH]cn1 → N=C(CF)OC1CN=CN1: 238, 53
O=CCF.c1ccncc1 → O=C[C@@H](F)[C@@H]1C=CCC=N1: 287, 25